Calculated reaction path (electronic energies, gas phase; machine-learned potential, ±0.6 kcal/mol)

N=C1CC(N)=C(Br)SS1 → C=C(N)C(=S)Br.N=C=S (retro-[4+2] cycloaddition)

14
reactant, positions in Å
N 0.6 1.1 2.4
C 0.5 1.1 1.2
C -0.7 0.5 0.4
C -0.2 -0.5 -0.6
N -0.7 -1.8 -0.5
C 0.6 -0.1 -1.6
Br 1.3 -1.3 -2.9
S 1.1 1.6 -1.7
S 1.9 1.7 0.3
H -0.2 0.7 2.9
H -1.1 1.4 -0.1
H -1.4 0.1 1.1
H -0.9 -2.1 0.5
H -0.2 -2.5 -1.0

14
transition state, 42.1 kcal/mol above the reactant
N 0.8 0.6 2.5
C 1.0 1.0 1.4
C -0.8 0.6 0.3
C -0.4 -0.3 -0.7
N -0.7 -1.7 -0.4
C 0.3 0.1 -1.8
Br 1.1 -1.3 -2.8
S 0.8 1.6 -2.0
S 2.0 1.8 0.4
H -0.1 0.1 2.7
H -0.9 1.6 -0.1
H -1.4 0.3 1.1
H -1.1 -1.9 0.4
H -0.1 -2.3 -0.9

14
product, 20.8 kcal/mol relative to the reactant
N 1.7 0.5 1.6
C 2.5 1.0 0.9
C -1.5 0.5 0.6
C -1.0 -0.3 -0.3
N -1.3 -1.7 -0.4
C 0.0 0.2 -1.3
Br 1.3 -1.1 -1.9
S 0.1 1.7 -1.9
S 3.7 1.6 0.1
H 0.7 0.4 1.5
H -1.3 1.6 0.5
H -2.2 0.1 1.3
H -1.8 -2.1 0.4
H -0.6 -2.3 -0.8

Bond lengths, start to saddle to product (Å; atoms in order): C2-C3 1.52, 2.15, 4.08; S8-S9 2.07, 2.72, 4.20


C=C=C=C1CC[SiH]1S → C=CC#CCC[SiH]=S

16
reactant, positions in Å
C -3.6 0.7 -1.4
C -2.4 0.4 -0.8
C -1.3 0.2 -0.2
C -0.2 -0.1 0.4
C 0.6 0.8 1.3
C 2.1 0.1 1.1
Si 1.2 -1.3 0.3
S 1.9 -2.0 -1.6
H -4.1 1.6 -1.2
H -4.0 -0.0 -2.1
H 0.6 1.8 1.2
H 0.3 0.6 2.4
H 2.6 0.7 0.4
H 2.7 -0.0 2.0
H 1.1 -2.5 1.1
H 1.9 -0.8 -2.2

16
transition state, 21.9 kcal/mol above the reactant
C -2.3 0.3 -2.4
C -1.5 0.1 -1.4
C -1.2 0.4 -0.1
C -0.4 0.1 0.8
C 0.5 0.8 1.9
C 1.8 0.3 1.3
Si 1.0 -1.2 0.5
S 0.9 -1.7 -1.5
H -3.0 1.2 -2.4
H -2.2 -0.3 -3.3
H 0.4 1.8 2.0
H 0.3 0.3 2.9
H 2.2 1.0 0.6
H 2.6 0.1 2.1
H 0.9 -2.3 1.4
H -0.5 -0.8 -1.6

16
product, -8.1 kcal/mol relative to the reactant
C -2.8 0.3 -1.9
C -1.6 -0.2 -1.5
C -0.9 0.2 -0.4
C -0.3 0.6 0.6
C 0.6 0.9 1.7
C 2.0 0.2 1.2
Si 1.4 -1.3 0.3
S 2.0 -1.8 -1.5
H -3.3 1.1 -1.3
H -3.3 -0.1 -2.8
H 0.7 1.9 1.9
H 0.3 0.4 2.6
H 2.5 0.9 0.5
H 2.7 0.0 2.0
H 0.6 -2.2 1.2
H -1.1 -1.0 -2.1

Changing bonds at start, saddle and product (Å; atoms numbered as listed): C4-Si7 1.86, 1.95, 2.64; S8-H16 1.34, 1.62, 3.33; C2-H16 4.69, 1.41, 1.08